Computed reactions, easiest found (gas phase, electronic energies; products apart; closed-shell steps only; ±0.6 kcal/mol)

product, barrier, reaction energy (kcal/mol)

# CCC(Cl)C(C)C
C/C=C/C(C)C.Cl	53.3	+19.4  (loss of hydrogen chloride)
CCC=C(C)C.Cl	57.2	+18.9  (loss of hydrogen chloride)
CC[C@H](C)[C@H](C)Cl	69.5	+0.4
CC(C)C(C)CCl	72.3	+2.3
C=CC(C)C.CCl	104.6	+27.9  (loss of chloromethane)

# CCN1NCON=C1C
C=N.CC/N=C(\C)N=O	52.9	+32.5  (retro-[4+2] cycloaddition)
C=NN(CC)/C(C)=N\O	62.1	+12.1
C=C1NOCNN1CC	63.6	+19.2  ([1,3] hydrogen shift)
C=C.CC1=NNCON1	67.4	+29.5  (loss of ethylene)
C=NN(CC)C(C)N=O	75.0	+30.1
CCN1NCO/C1=N/C	95.8	-22.9

# C=C=C(CF)N=C=N/N=C\C
C=C1C(CF)=NC2=NN2C1C	44.5	-2.8